Isomers by computed energy, kJ/mol (electronic energies, gas phase; best shapes found; ±2 kJ/mol)

isomer,energy
CCN[SiH](C)N=C=N,0
CCN1N=C(N)C[SiH2]1,180
CCN(N=C=N)[SiH2]C,268